[3+2] cycloaddition, calculated barrier (gas phase, electronic energies; relative to separate molecules; from a machine-learned potential)

(barrier; kJ/mol)
C=CC1CS1.O=[O+][O-] → C1OOO[C@@H]1[C@@H]1CS1: 17 ± 6
C=[O+][O-].O=[N+]([O-])c1ccc(C2CS2)cc1 → O=[N+]([O-])C1=C[C@@H]2OOC[C@]2([C@H]2CS2)C=C1: 25 ± 4
C#CCC1CS1.O=[O+][O-] → C1=C(CC2CS2)OOO1: 31 ± 3
C#CC1CS1.O=[O+][O-] → C1=C(C2CS2)OOO1: 33 ± 3
C#CC1CS1.C=[N+](C)[O-] → CN1CC=C(C2CS2)O1: 48 ± 3
C=C(C=O)CCl.CN=C=C(Cl)Cl → CN1[C]C(Cl)(Cl)CC1(C=O)CCl: 63 ± 4
C=CON1C=CO1.CNC#CF → C=CON1OC2C1C(F)=[C-][NH+]2C: 64 ± 4
C=[N+]=[N-].N#CC1CS1 → C1N=NN=C1C1CS1: 69 ± 2
C#[N+][O-].c1ccc(C2CS2)cc1 → C1=C[C@@H]2ON=C[C@@H]2C=C1[C@H]1CS1: 98 ± 4
CN=[N+]=[N-].O=C(O)C1CS1 → CN1N=N[C@@](O)([C@H]2CS2)O1: 187 ± 3